Calculated reactions, lowest barriers found (gas phase, electronic energies; products apart; closed-shell steps only; machine-learned potential)

reaction, barrier, reaction energy (kcal/mol)
COCCOC(=O)OC -> C=COC.COC(=O)O | 53 ± 1 | 10 ± 1
COCCOC(=O)OC -> C=COC(=O)OC.CO | 75 ± 1 | 16 ± 1
COCCOC(=O)OC -> COC(=O)COCCO | 97 ± 1 | 4 ± 1
COCCOC(=O)OC -> COCC=O.CO[C]O | 107 ± 1 | 67 ± 1
C=CC/C=C(\N)C(C)N -> C[C@H]1CC=C([C@H](C)N)N1 | 60 ± 1 | -13 ± 1
C=CC/C=C(\N)C(C)N -> C=CCC[C@]1(N)N[C@H]1C | 67 ± 1 | 14 ± 1
C=CC/C=C(\N)C(C)N -> C=CCCC(=N)C(C)N | 81 ± 1 | -1 ± 1
C=CC/C=C(\N)C(C)N -> C=CC/C=C\N.CC=N | 103 ± 1 | 22 ± 1
C/C=C(\CC)OC -> CCC(=O)C(C)C | 74 ± 1 | -23 ± 1
C/C=C(\CC)OC -> CC#CCC.CO | 80 ± 1 | 30 ± 1
C/C=C(\CC)OC -> C.C=CC(=C)OC | 82 ± 2 | 18 ± 1
CS[C@H](C)[C@H](C)O -> C/C=C(/C)SC.O | 70 ± 1 | 11 ± 1
CS[C@H](C)[C@H](C)O -> C=CC(C)SC.O | 73 ± 1 | 14 ± 1
CS[C@H](C)[C@H](C)O -> CCC(C)=O.CS | 73 ± 1 | 7 ± 1
CS[C@H](C)[C@H](C)O -> C=CC(C)O.CS | 75 ± 1 | 25 ± 1
CS[C@H](C)[C@H](C)O -> C/C=C(/C)O.CS | 76 ± 2 | 18 ± 1
CS[C@H](C)[C@H](C)O -> CSCCC(C)O | 90 ± 1 | 0 ± 1
CS[C@H](C)[C@H](C)O -> CC=O.CCSC | 92 ± 1 | 15 ± 1